Addition, calculated (electronic energies, gas phase; relative to separate molecules; closed-shell steps only; machine-learned potential, ±0.02 eV)

barrier, reaction energy in eV
CBC.N#Cc1cccs1 | CB(C)[C@H]1C=CS[C@@H]1C#N | 0.99 | -0.47
C#N.CNC | CN(C)C=N | 1.98 | -0.79
CS(=O)(=O)C#N.NO | CS(=O)(=O)C(=N)ON | 2.10 | -0.89
C=CC#N.CN | CNC(C)C#N | 2.19 | -0.90
N#CCCO.c1cc[nH]c1 | OCC=C=NC1CC=CN1 | 2.33 | 1.30
CC(C)(C)C#N.O | CC(C)(C)/C=N/O | 4.01 | 1.42